Calculated barriers (gas phase, electronic energies; machine-learned potential)

Reactions of N=C=C1CC1Cl
* C=C1C(=N)C1Cl, barrier 38.1 ± 2.0 kcal/mol  ([1,3] shift of a group)
* Cl.N#CC1=CC1, barrier 46.9 ± 0.4 kcal/mol  (loss of hydrogen chloride)
* N=C(Cl)C1=CC1, barrier 47.8 ± 0.5 kcal/mol  ([1,3] shift of a group)
* N=C=C=CCCl, barrier 53.8 ± 2.1 kcal/mol
* N#C[C@H]1C[C@@H]1Cl, barrier 68.5 ± 0.4 kcal/mol